Loss of water: 6 computed examples (gas phase, no zero-point energy; products apart; closed-shell steps only; from a machine-learned potential, ±0.5 kcal/mol)

barrier, reaction energy in kcal/mol
OCC1=CCCC1O>>O.OCC1=CCC=C1  64.0  9.8
OC1CCC=C1S>>O.SC1=CCC=C1  66.6  11.0
COC(=O)C1=CCCC1CO>>C=C1CCC=C1C(=O)OC.O  67.4  10.0
COC[C@H](C(C)C)[C@H](O)OC>>CO/C=C(/COC)C(C)C.O  68.7  18.4
CN1OC(O)(CF)CP1>>CN1O/C(=C/F)CP1.O  71.3  22.2
CC[C@H](F)[C@](O)(Br)CC>>C/C=C(/Br)C(F)CC.O  81.3  19.9